[1,6] hydrogen shift: 5 computed examples (gas phase, electronic energies; closed-shell steps only)

barrier, reaction energy in eV
CSC(=C=O)C[N+](=O)[O-] → C=[S+]C(=C=O)CN([O-])O: 2.63 ± 0.09, 2.47 ± 0.09
C#COC1=CCC1C → C=[C-]/[O+]=C1\C=CC1C: 2.78 ± 0.01, 1.64 ± 0.09
C#CC(=O)C(=O)P(C)C → C=C=C([O-])C(=O)[P+](=C)C: 2.77 ± 0.09, 2.42 ± 0.09
COC(C)C#CC(C)=C=O → COC(C)=C=C=C(C)[C]O: 2.58 ± 0.02, 2.42 ± 0.02
N=C=CC#CCCO → N[C]C=C=C=CCO: 2.62 ± 0.03, 1.50 ± 0.02